Isomers by computed energy, eV (gas phase, no zero-point energy; best shapes found; machine-learned potential)

isomer,energy
O=S=C1NC1Br,0.00
C=C(N=O)SBr,0.14 ± 0.02
BrCC1=NOS1,0.15 ± 0.02
O=N/C(S)=C\Br,0.26 ± 0.02
O=NC(=S)CBr,0.33 ± 0.09